Calculated reactions (electronic energies, gas phase; closed-shell steps only; from a machine-learned potential, ±3 kJ/mol)

product, barrier (kJ/mol)

**C=C[C@H](C=O)C(=O)[C@@H](C)N**
C/C=C(/C=O)C(=O)C(C)N	249
C=C/C=C/O.CC(N)=C=O	257
C=CC(=O)C(C=C)C=O.N	284
C=CC(C=O)/C(O)=C(/C)N	301
N[C@@H]1CCC[C@H](C=O)C1=O	441

**COCC(N)O/N=C/C=O**
COCC=N.O=C/C=N/O	199
COCC=N.O=CCN=O	230
[C-]#[O+].[CH]NOC(N)COC	304
COCC(N)ON=C=CO	306